Calculated reaction path (electronic energies, gas phase; ±0.5 kcal/mol)

F[C@H]1C[C@H]1P → FC1CC=[PH2]1 ([1,2] shift of a group)

Reactant (Å):
F 0.5 -0.2 -2.1
C 0.6 0.6 -0.9
C -0.6 1.1 -0.3
C 0.2 -0.0 0.4
P -0.6 -1.7 0.4
H 1.5 1.2 -1.0
H -1.5 0.8 -0.7
H -0.5 2.1 0.2
H 0.8 0.2 1.2
H -1.0 -1.6 1.7
H 0.6 -2.4 0.7

Transition state (Å), 56.4 kcal/mol above it:
F -0.0 -0.1 -2.4
C 0.4 0.2 -1.2
C -0.4 1.1 -0.3
C -0.4 0.2 0.9
P -0.2 -1.5 0.5
H 1.5 0.2 -1.2
H -1.4 1.3 -0.8
H 0.2 2.0 -0.1
H -0.3 0.7 1.9
H -0.6 -2.1 1.7
H 1.2 -1.8 0.7

Product (Å), at 37.7 kcal/mol:
F -0.3 -0.6 -2.1
C 0.4 -0.1 -1.0
C -0.3 1.1 -0.3
C -0.1 0.5 1.1
P 0.2 -1.0 0.6
H 1.4 0.1 -1.3
H -1.4 1.1 -0.6
H 0.1 2.0 -0.4
H -0.4 0.9 2.1
H -0.7 -2.1 0.3
H 1.2 -1.8 1.1

Changing bonds at start, saddle and product (Å; atoms numbered as listed): C2–C4 1.49, 2.29, 2.26; C2–P5 2.86, 2.50, 1.83


C[C@@]12C[C@@H](C=N1)C2 → CC1=N[C@@H]2C[C@@H]2C1 ([1,3] shift of a group)

Reactant (Å):
C 0.9 -1.1 -1.4
C 0.2 -0.2 -0.4
C -0.8 -0.7 0.6
C -0.6 0.8 1.2
C -1.0 1.5 -0.1
N -0.6 0.9 -1.1
C 0.9 0.5 0.7
H 1.4 -1.9 -0.9
H 1.6 -0.6 -2.0
H 0.2 -1.6 -2.1
H -1.8 -0.9 0.3
H -0.4 -1.5 1.3
H -0.8 1.1 2.2
H -1.7 2.4 -0.1
H 1.5 1.4 0.4
H 1.5 -0.1 1.4

Transition state (Å), 40.0 kcal/mol above it:
C 0.6 -1.3 -1.7
C 0.0 -0.4 -0.7
C -0.7 -0.7 0.6
C -0.5 0.7 1.2
C -0.8 1.5 -0.0
N -0.3 0.9 -1.1
C 1.0 0.8 1.2
H 1.3 -2.0 -1.2
H 1.1 -0.8 -2.5
H -0.2 -1.9 -2.1
H -1.7 -1.0 0.4
H -0.2 -1.5 1.2
H -1.0 0.9 2.1
H -1.1 2.5 -0.1
H 1.5 1.5 0.5
H 1.5 0.8 2.2

Product (Å), at -15.7 kcal/mol:
C 0.2 -1.3 -2.0
C -0.0 -0.4 -0.8
C -0.4 -0.8 0.5
C -0.5 0.5 1.3
C -0.2 1.5 0.3
N 0.0 0.9 -1.0
C 0.8 1.3 1.4
H 1.1 -1.9 -1.7
H 0.4 -0.8 -2.9
H -0.6 -2.0 -2.1
H -1.4 -1.3 0.5
H 0.3 -1.6 0.9
H -1.2 0.6 2.1
H -0.7 2.5 0.3
H 1.7 0.8 1.0
H 0.9 2.0 2.1

Changing bonds at start, saddle and product (Å; atoms numbered as listed): C2–C7 1.55, 2.44, 2.85; C5–C7 2.31, 2.28, 1.50


CC/C=[NH+]\[BH2-]O → CCCNBO ([1,3] hydrogen shift)

Reactant (Å):
C -1.1 0.4 0.7
N -0.6 1.3 0.0
C -0.5 -0.9 1.1
C 0.2 -1.7 -0.0
H -2.1 0.6 1.0
H -1.2 2.1 -0.1
H 0.3 -0.6 1.8
H -1.2 -1.5 1.6
H 1.1 -1.3 -0.4
H 0.3 -2.7 0.3
H -0.5 -1.8 -0.9
B 0.9 1.5 -0.6
O 0.9 1.1 -2.0
H 1.7 0.8 0.1
H 1.1 2.7 -0.5
H 1.1 0.2 -2.1

Transition state (Å), 23.1 kcal/mol above it:
C -0.6 0.5 0.7
N -0.8 1.2 -0.4
C -0.4 -1.0 0.7
C -0.6 -1.7 -0.6
H -0.9 1.0 1.6
H -1.2 2.1 -0.3
H 0.7 -1.1 1.1
H -1.0 -1.3 1.5
H 0.1 -1.3 -1.4
H -0.4 -2.7 -0.5
H -1.6 -1.5 -0.9
B 0.9 1.4 -0.2
O 1.6 0.5 -1.1
H 1.1 1.2 1.0
H 0.9 2.6 -0.3
H 2.5 0.3 -0.7

Product (Å), at -46.0 kcal/mol:
C -0.2 0.3 0.9
N 0.2 1.1 -0.2
C -0.4 -1.2 0.5
C -1.6 -1.3 -0.5
H -1.1 0.7 1.4
H -0.6 1.5 -0.8
H 0.5 -1.6 0.0
H -0.7 -1.8 1.4
H -1.3 -0.8 -1.5
H -1.8 -2.3 -0.8
H -2.5 -0.9 -0.1
B 1.5 1.5 -0.5
O 2.5 1.0 0.2
H 0.6 0.3 1.6
H 1.7 2.2 -1.5
H 3.4 1.4 -0.1

Changing bonds at start, saddle and product (Å; atoms numbered as listed): B12–H14 1.22, 1.25, 2.63; C1–H14 2.88, 1.87, 1.09